Calculated reaction energies (gas phase, electronic energies; reactants and products apart; closed-shell steps only; ±2 kJ/mol)

CC[C@H:1](C)[C@H:2](C)[PH2:3]>>CC[CH2:1]C.C[CH:2]=[PH:3]
broken C1–C2, P3–H4; formed C1–H4
ΔE = 88 kJ/mol

CC[C@H](C)[C@H:1]([CH3:2])[PH2:3]>>CCC(C)[CH:1]=[PH:3].[CH4:2]
broken C1–C2, P3–H4; formed C2–H4
ΔE = 73 kJ/mol

C[C@H](P)[C@H:2]([CH2:1]C)[CH3:3]>>CC(P)[CH:2]=[CH2:3].C[CH3:1]
broken C1–C2, C3–H4; formed C1–H4
ΔE = 94 kJ/mol

---

CCC1(C([NH2:1])=[S:2])CC1>>CCC1(C(=[NH:1])[SH:2])CC1
broken N1–H3; formed S2–H3
ΔE = 48 kJ/mol

CC[C:1]1(C([NH2:2])=[S:3])C[CH2:4]1>>CC[C:1]1(C[CH3:4])C(=[NH:2])[S:3]1
broken C1–C4, N2–H5; formed C1–S3, C4–H5
ΔE = 32 kJ/mol

CC[C:1]1(C(N)=S)[CH2:2][CH2:3]1>>CC[CH:1](C(N)=S)[CH:3]=[CH2:2]
broken C1–C2, C3–H4; formed C1–H4
ΔE = -15 kJ/mol

NC([C:3]1([CH2:2][CH3:1])CC1)=[S:4]>>NC(=[C:3]1CC1)[SH:4].[CH2:1]=[CH2:2]
broken C1–H5, C2–C3; formed S4–H5
ΔE = 232 kJ/mol

---

N[C@H]1[C@@H:1]2[NH:2][O:3][C@H:4]12>>NC([CH:1]=[NH:2])[CH:4]=[O:3]
broken C1–C4, N2–O3
ΔE = -313 kJ/mol

---

CCC(/C=[C:1](/[OH:2])[Cl:3])CN>>CCC(C=[C:1]=[O:2])CN.[ClH:3]
broken C1–Cl3, O2–H4; formed Cl3–H4
ΔE = 38 kJ/mol

CC[CH:1](/C=C(/O)Cl)[CH2:2][NH2:3]>>CC[CH2:1]/C=C(/O)Cl.[CH2:2]=[NH:3]
broken C1–C2, N3–H4; formed C1–H4
ΔE = 92 kJ/mol

---

C=C(CBC)[CH:1]([OH:2])[F:3]>>C=C(CBC)[CH:1]=[O:2].[FH:3]
broken C1–F3, O2–H4; formed F3–H4
ΔE = 43 kJ/mol

CBC[C:2](C(F)[OH:3])=[CH2:1]>>CBC[C@@:2]1([CH3:1])[C@H](F)[O:3]1
broken O3–H4; formed C1–H4, C2–O3
ΔE = 44 kJ/mol

---

CC/[N:1]=C/[N:2](CC)[O:3][CH:4](C)C>>CC[NH:1]/C=[N:2]/CC.C[C:4](C)=[O:3]
broken N2–O3, C4–H5; formed N1–H5
ΔE = -131 kJ/mol

CC/N=C/N(CC)[O:1][CH:2](C)[CH3:3]>>CC/N=C/N(CC)[OH:1].C[CH:2]=[CH2:3]
broken O1–C2, C3–H4; formed O1–H4
ΔE = 85 kJ/mol

CC/N=[CH:1]/[N:2](CC)[O:3]C(C)C>>CC(C)[OH:3].CCN=[C:1]=[N:2]CC
broken C1–H4, N2–O3; formed O3–H4
ΔE = -73 kJ/mol

---

C1C[C:4]2=[CH:3]CP12.NS/[CH:2]=N/[CH3:1]>>NS[CH:2](N=[CH2:1])[C:4]12CCP1C[CH2:3]2
broken C1–H5; formed C2–C4, H5–C3
ΔE = -199 kJ/mol

---

CC([OH:1])[C:2]1=[CH:3]CCN1C>>C[C@@H]1[O:1][C@@:2]12N(C)CC[CH2:3]2
broken O1–H4; formed O1–C2, C3–H4
ΔE = 39 kJ/mol

CN1CCC=C1[CH:2]([CH3:1])[OH:3]>>CN1CCC=C1[CH:2]=[CH2:1].[OH2:3]
broken C1–H4, C2–O3; formed O3–H4
ΔE = 57 kJ/mol